Computed reactions, easiest found (gas phase, electronic energies; products apart; closed-shell steps only; machine-learned potential, ±2 kJ/mol)

From O=C1CCCC(Cl)O1
1. O=CCCCC(=O)Cl; Ea = 172 kJ/mol, energy change 37 kJ/mol
2. Cl.O=C1CCC=CO1; Ea = 211 kJ/mol, energy change 69 kJ/mol
3. OC1=CCCC(Cl)O1; Ea = 293 kJ/mol, energy change 70 kJ/mol
4. O=C(O)CC/C=C/Cl; Ea = 295 kJ/mol, energy change 29 kJ/mol
5. O=C=CCCC(O)Cl; Ea = 298 kJ/mol, energy change 114 kJ/mol
6. O=C(O)CC/C=C\Cl; Ea = 317 kJ/mol, energy change 24 kJ/mol

From CC(=O)CC(O)Br
1. Br.CC(=O)CC=O; Ea = 140 kJ/mol, energy change 71 kJ/mol
2. C=C(C)O.O=CBr; Ea = 152 kJ/mol, energy change 108 kJ/mol
3. Br.CC(=O)/C=C/O; Ea = 181 kJ/mol, energy change 82 kJ/mol
4. C/C(O)=C\C(O)Br; Ea = 280 kJ/mol, energy change 57 kJ/mol
5. CC(=O)C(Br)CO; Ea = 300 kJ/mol, energy change 22 kJ/mol
6. C=C(O)CC(O)Br; Ea = 311 kJ/mol, energy change 59 kJ/mol

From C=C(CN)CSOSCCl
1. C=C(CN)SCOSCCl; Ea = 317 kJ/mol, energy change -31 kJ/mol
2. CC1(CSOSCCl)CN1; Ea = 323 kJ/mol, energy change 45 kJ/mol

From CSC/C(C)=C\P
1. C=C(C)CP.C=S; Ea = 185 kJ/mol, energy change 118 kJ/mol
2. C=C(C)C=P.CS; Ea = 186 kJ/mol, energy change 83 kJ/mol